Lowest calculated barriers found (electronic energies, gas phase; products apart; ±0.7 kcal/mol)

# CSC#COC1=CC=CCO1

| product | barrier (kcal/mol) | reaction energy (kcal/mol) |
|---|---|---|
| C=C/C=C\C(=O)OC#CSC | 18.3 | -14.2 |
| CSC#COC1C=CC=CO1 | 47.9 | -6.3 |

# C/C=C(\C)N(CC)N1CC1

| product | barrier (kcal/mol) | reaction energy (kcal/mol) |
|---|---|---|
| C1=NC1.CC/N=C(\C)CC | 40.7 | 3.8 |
| C=NCC(C)/C(C)=N/CC | 57.5 | -38.0 |
| C/C=C(\C)[NH+](CC)N1[CH-]C1 | 63.5 | 62.5 |